Calculated start, saddle point and product (gas phase, no zero-point energy; machine-learned potential, ±3 kJ/mol)

CC(=O)OCN=C=S → C=NC(=S)OC(C)=O ([3,3] sigmatropic shift)

Start (Å)
C 1.5 -0.2 -0.8
N 1.0 -1.6 -1.2
C 0.0 -2.2 -1.0
S -1.2 -3.1 -0.8
O 0.8 0.3 0.3
C -0.4 0.8 0.1
C -1.0 1.3 1.4
O -0.9 0.8 -1.0
H 1.3 0.4 -1.7
H 2.5 -0.3 -0.6
H -2.0 1.7 1.2
H -0.4 2.0 1.8
H -1.1 0.4 2.1

Saddle point (Å), 167 kJ/mol above the start
C 1.6 -0.5 -0.9
N 1.0 -1.6 -0.9
C -0.4 -1.6 -0.9
S -1.5 -2.7 -1.3
O 1.0 0.6 0.3
C -0.2 0.5 0.4
C -1.0 1.4 1.3
O -0.9 -0.3 -0.4
H 1.5 0.2 -1.7
H 2.7 -0.5 -0.6
H -1.9 1.8 0.7
H -0.4 2.2 1.7
H -1.4 0.8 2.1

Product (Å), 76 kJ/mol from the start
C 1.9 -1.3 -1.2
N 0.9 -1.5 -0.5
C -0.4 -1.1 -0.9
S -1.1 -1.6 -2.2
O 0.5 1.3 -0.2
C -0.4 0.8 0.4
C -1.1 1.5 1.6
O -1.0 -0.4 0.1
H 1.8 -0.7 -2.1
H 2.9 -1.6 -0.9
H -2.2 1.6 1.3
H -0.7 2.4 1.9
H -1.1 0.8 2.4

Bond lengths, start to saddle to product (Å; atoms in order): C1-O5 1.42, 1.80, 3.11; C3-O8 3.16, 1.52, 1.38


CSCN=C=S.[CH2-]C#N → CC#N.CS/C=N/[C-]=S (hydrogen transfer between molecules)

Start (Å)
C 0.5 0.4 -0.9
N 1.7 1.0 -1.3
C 2.6 1.8 -1.4
S 3.8 2.7 -1.6
S -0.9 1.6 -0.9
C -2.2 0.4 -0.6
H 0.2 -0.4 -1.6
H 0.6 -0.1 0.1
H -2.4 -0.1 -1.5
H -2.1 -0.2 0.2
H -3.1 1.0 -0.5
C 0.9 -1.4 1.9
C -0.4 -1.7 1.8
N -1.6 -1.9 1.5
H 1.2 -0.8 2.8
H 1.6 -2.1 1.7

Saddle point (Å), 28 kJ/mol above the start
C 0.4 0.4 -1.0
N 1.7 1.0 -1.1
C 2.7 1.5 -1.0
S 4.2 2.2 -0.9
S -0.9 1.6 -0.9
C -2.2 0.5 -0.5
H 0.3 -0.2 -1.9
H 0.5 -0.4 0.1
H -2.4 -0.2 -1.4
H -2.0 -0.1 0.4
H -3.1 1.1 -0.3
C 0.7 -1.0 1.4
C -0.5 -1.8 1.7
N -1.5 -2.3 1.9
H 0.9 -0.3 2.2
H 1.6 -1.7 1.3

Product (Å), -37 kJ/mol from the start
C 0.2 0.7 -1.8
N 1.3 1.0 -1.1
C 2.3 1.1 -0.4
S 3.6 1.2 0.5
S -1.1 1.9 -1.5
C -2.2 1.0 -0.2
H 0.3 0.5 -2.8
H 0.3 -0.9 0.0
H -2.4 0.0 -0.6
H -1.6 0.9 0.7
H -3.1 1.6 -0.1
C 0.8 -1.3 0.9
C -0.0 -2.3 1.6
N -0.6 -3.1 2.2
H 1.0 -0.4 1.6
H 1.8 -1.7 0.7

Bond lengths, start to saddle to product (Å; atoms in order): C1-H8 1.11, 1.40, 2.44; H8-C12 2.21, 1.43, 1.10